Lowest calculated barriers found (gas phase, no zero-point energy; products apart; closed-shell steps only)

Start: C=C[C@H]1/C(=C/PO)[C@H]1CC

| product | barrier (kcal/mol) | reaction energy (kcal/mol) |
|---|---|---|
| C=C/C=C(\C=P\O)CCC | 33 ± 2 | -28 ± 1 |
| C=C[C@H]1C(=C)[C@H]1CC.O=P | 62 ± 1 | 28 ± 1 |

---

Start: COC(=N)C(=O)CN

| product | barrier (kcal/mol) | reaction energy (kcal/mol) |
|---|---|---|
| COC(=N)C(O)C=N | 41 ± 1 | 4 ± 1 |
| COC1=NC1(O)CN | 58 ± 1 | 33 ± 1 |
| COC(=N)C1(O)CN1 | 59 ± 1 | 18 ± 1 |
| CO.N#CC(=O)CN | 72 ± 1 | 19 ± 1 |
| C=O.N=C=C(O)CN | 86 ± 1 | 49 ± 1 |

---

Start: CCC1CC(N(C)N)=C(C)O1

| product | barrier (kcal/mol) | reaction energy (kcal/mol) |
|---|---|---|
| C/C=C/CC(C(C)=O)N(C)N | 66 ± 1 | 0 ± 1 |
| CCC/C=C(\C(C)=O)N(C)N | 71 ± 1 | -3 ± 1 |